Easiest calculated reactions found for O=C/C=C/c1ccco1, by partner (gas phase, no zero-point energy; relative to separate molecules; closed-shell steps only; machine-learned potential)

- methylborane → CBC(C=O)Cc1ccco1 (barrier 0 ± 1 kcal/mol, reaction energy -29 ± 1 kcal/mol)
- phosphaethene → C1=CC(c2ccco2)CPO1 (barrier 12 ± 1 kcal/mol, reaction energy -40 ± 1 kcal/mol)
- cyclopentadiene → O=C[C@@H]1[C@@H](c2ccco2)[C@@H]2C=C[C@H]1C2 (barrier 15 ± 1 kcal/mol, reaction energy -21 ± 1 kcal/mol)
- hydroxylamine → O/C=C\C(NO)c1ccco1 (barrier 18 ± 1 kcal/mol, reaction energy -10 ± 1 kcal/mol)
- 1,3-butadiene → C=C[C@@H]1C[C@@H]2C=C[C@@]1(/C=C/C=O)O2 (barrier 23 ± 1 kcal/mol, reaction energy -5 ± 1 kcal/mol)
- imidazole → O=C[C@@H]1[C@@H](c2ccco2)[C@H]2N=C[C@@H]1N2 (barrier 29 ± 1 kcal/mol, reaction energy 4 ± 1 kcal/mol)
- hydrogen bromide → O=CCC(Br)c1ccco1 (barrier 29 ± 1 kcal/mol, reaction energy -12 ± 1 kcal/mol)
- methyl vinyl ether → CO[C@@H]1COC=C[C@H]1c1ccco1 (barrier 35 ± 1 kcal/mol, reaction energy -18 ± 1 kcal/mol)
- water → OC(O)/C=C/c1ccco1 (barrier 40 ± 1 kcal/mol, reaction energy -6 ± 1 kcal/mol)
- trimethylamine → CN(C)CC(/C=C\O)c1ccco1 (barrier 50 ± 1 kcal/mol, reaction energy -8 ± 1 kcal/mol)
- trimethylphosphine → CP(C)CC(/C=C/O)c1ccco1 (barrier 75 ± 2 kcal/mol, reaction energy -7 ± 1 kcal/mol)